Calculated barriers (gas phase, no zero-point energy; relative to separate molecules; ±0.8 kcal/mol)

From C#CC(S)C=C.OC1(Cl)OCO1
1. C#C[C@H]1S[C@@H]1C.Cl.O=C1OCO1; Ea = 26.8 kcal/mol  (loss of hydrogen chloride)